Isomers, calculated energies in kJ/mol (gas phase, no zero-point energy; best shapes found)

C#CCCC(=S)OCO < C=C=CSC(=C)OCO < OCOC1CC=C=CS1 < OCOC12CCC1=CS2
0, 69 ± 3, 72 ± 3, 97 ± 3

---

CS(=O)(=O)CC(=S)OCc1ccc(N)cc1 < CS(=O)(=O)/C=C(/S)OCc1ccc(N)cc1 < CS(=O)(=O)CC(=S)OCC1=CCC(=N)C=C1 < CS1(=O)=CC(=S)OCC2(C=CC(N)=CC2)O1
0, 80 ± 5, 119 ± 5, 282 ± 5

---

CC1=C(O)C(C)C1=S < C/C=C(\O)C(C)=C=S < C/C=C1\OC(S)=C1C < C=CC1(O)C(C)=C1S
0, 30 ± 2, 92 ± 2, 146 ± 2

---

CC#C/C(F)=[N+](/C)[O-] < C=C(O)C1=C(F)N1C < C=C=C=C(F)N(C)O
0, 39 ± 2, 46 ± 2

---

CCC/C=C/C(=S)OCc1ccc(Cl)cc1 < S=C(CC1CCC1)OCc1ccc(Cl)cc1 < C=C1C=CC(Cl)=CC1SC(=O)CC1CCC1
0, 31 ± 5, 101 ± 5

---

N[C@H]1C=C[C@](O)(S)S1 < NC(S)/C=C\C(=O)S < N/C=C\[C@H]1S[C@@]1(O)S
0, 8 ± 2, 54 ± 2

---

CC(=S)OCc1ccc(F)cc1 < C=C1C=CC(F)=CC1SC(C)=O < C[C@]12OCC3=C[C@H]1C(F)=C[C@@H]3S2
0, 69 ± 4, 325 ± 4

---

C=C(C)CC(C)=C=C(C)F < CC/C=C\C(C)=C=C(C)F < C=CCCC(C)=C=C(C)F < CC(F)=C=C(C)CC1CC1
0, 3 ± 3, 13 ± 3, 37 ± 3

---

COC(=O)C(C)(F)SCl < COC(O)(F)C(=S)CCl < C=C(SCl)C(O)(F)OC
0, 46 ± 3, 64 ± 3

---

C=C1C=C(N)C(=O)C1 < N=C1C=C2COC1C2 < NC1=C[C@]23CO[C@]12C3 < NC1=CC2=CC1OC2
0, 326 ± 2, 400 ± 2, 465 ± 9